Calculated reactions, lowest barriers found (electronic energies, gas phase; ±0.02 eV)

Start: O=N[C@]1(S)NN[C@@H]1S

| product | reaction energy (eV) | barrier (eV) |
|---|---|---|
| NNC(S)(C=S)N=O | -0.26 | 1.27 |
| O=N[C@]1([S-])[NH2+]N[C@@H]1S | 0.50 | 1.33 |
| O=NC(=S)NNCS | -0.78 | 3.07 |